Isomers, calculated energies in kcal/mol (gas phase, no zero-point energy; best shapes found; ±0.6 kcal/mol)

| isomer | energy |
|---|---|
| C[C@H]1COC[C@@H]1CC#N | 0.0 |
| C=C(C)C1COC(=N)C1 | 3.0 |
| C=C(C)C(CO)CC#N | 7.5 |
| C[C@H]1C[C@H](C#N)[C@@H]1CO | 9.6 |
| C=C(C)C(C=C=N)CO | 34.2 |